Easiest reactions found, calculated (gas phase, electronic energies; products apart; closed-shell steps only)

**C=COC(/C=C/C)C(C)C**

| product | barrier (kcal/mol) | reaction energy (kcal/mol) |
|---|---|---|
| CC(C)/C=C/C(C)CC=O | 29.9 ± 0.4 | -14.7 ± 0.4 |

**C=COC(C=C)C1CCC1**

| product | barrier (kcal/mol) | reaction energy (kcal/mol) |
|---|---|---|
| O=CCC/C=C/C1CCC1 | 29.1 ± 0.4 | -17.8 ± 0.4 |
| O=CCC/C=C\C1CCC1 | 34.3 ± 0.4 | -17.1 ± 0.4 |
| C=CC=C1CCC1.CC=O | 45.1 ± 0.4 | 2.3 ± 0.4 |
| C/C=C\C1CCC1.C=C=O | 51.0 ± 0.4 | 4.3 ± 0.4 |
| C=C=CC1CCC1.CC=O | 56.4 ± 0.4 | 16.6 ± 0.4 |
| C1=C(C2CCC2)OCCC1 | 66.5 ± 0.4 | -25.7 ± 0.4 |
| C=C.C=COC(C=C)C=C | 69.0 ± 2.0 | 23.8 ± 0.4 |

**NC(=O)N1CCC=C1F**

| product | barrier (kcal/mol) | reaction energy (kcal/mol) |
|---|---|---|
| FC1=CCCN1.N=C=O | 49.4 ± 0.6 | 21.4 ± 0.6 |
| FC1=NCCC1.N=C=O | 57.1 ± 0.6 | 8.9 ± 0.7 |
| FC1=NCC=C1.NC=O | 67.7 ± 0.6 | 17.1 ± 0.6 |
| N[C@@]1(O)N2CC=C[C@@]21F | 75.5 ± 0.6 | 37.3 ± 0.6 |

**C=COC(/C=C/B(O)O)[N+](=O)[O-]**

| product | barrier (kcal/mol) | reaction energy (kcal/mol) |
|---|---|---|
| C=CO/C=C\C(ON=O)B(O)O | 37.6 ± 0.8 | 1.1 ± 0.8 |
| C=COC(/C=C/B(O)O)ON=O | 47.7 ± 0.8 | -0.8 ± 0.8 |
| C=COC=C=CB(O)O.O=NO | 54.7 ± 0.9 | 27.1 ± 0.8 |
| C=CON=O.O=C/C=C/B(O)O | 65.7 ± 0.8 | 6.9 ± 0.8 |
| C#C.O=C/C=C/B(O)O.O=NO | 67.8 ± 0.8 | 38.3 ± 0.8 |

**CCCCC(C)O**

| product | barrier (kcal/mol) | reaction energy (kcal/mol) |
|---|---|---|
| C=CCCCC.O | 69.4 ± 0.3 | 14.8 ± 0.3 |
| C/C=C/CCC.O | 70.6 ± 0.3 | 12.6 ± 0.3 |
| C.CCCCC=O | 89.4 ± 0.3 | 10.7 ± 0.3 |
| CC=O.CCCC | 89.5 ± 0.3 | 13.0 ± 0.3 |

**C=COC(C=C)P(C)C**

| product | barrier (kcal/mol) | reaction energy (kcal/mol) |
|---|---|---|
| CP(C)/C=C/CCC=O | 27.3 ± 0.6 | -19.6 ± 0.6 |
| CP(C)/C=C\CCC=O | 34.1 ± 0.6 | -19.4 ± 0.6 |
| C/C=C/P(C)C.C=C=O | 45.6 ± 0.6 | 0.6 ± 0.6 |
| C=CO/C=C/C.C=PC | 48.7 ± 0.7 | 26.7 ± 0.6 |
| C/C=C\P(C)C.C=C=O | 50.0 ± 0.6 | 2.2 ± 0.6 |
| C=C=CP(C)C.CC=O | 51.1 ± 0.7 | 12.7 ± 0.6 |
| C=C[C-](/[O+]=C\C)P(C)C | 53.3 ± 0.7 | 36.2 ± 0.6 |
| C=C[C@@H]1O[C@@H](C)CP1C | 80.2 ± 2.1 | -19.3 ± 0.6 |